Calculated reaction path (gas phase, electronic energies; from a machine-learned potential, ±3 kJ/mol)

C=C/C=C(\C)N(S)C#CS → C=C(/C=C\C)N(S)C#CS ([1,5] hydrogen shift)

19
reactant, positions in Å
C 0.063 2.617 1.818
C -0.010 2.664 0.484
C 0.265 1.568 -0.445
C -0.105 0.286 -0.295
C -0.919 -0.264 0.831
N 0.219 -0.691 -1.286
S 0.921 -0.277 -2.778
C 0.178 -1.997 -0.978
C 0.121 -3.182 -0.731
S 0.242 -4.799 -0.293
H -0.151 3.493 2.413
H 0.359 1.719 2.342
H -0.249 3.614 0.019
H 0.773 1.840 -1.361
H -1.387 0.551 1.375
H -1.687 -0.932 0.444
H -0.307 -0.843 1.525
H 2.200 -0.167 -2.373
H -0.955 -5.201 -0.741

19
transition state, 156 kJ/mol above the reactant
C -0.577 2.293 1.689
C 0.239 2.505 0.551
C 0.772 1.477 -0.216
C 0.267 0.182 -0.095
C -0.530 -0.214 1.004
N 0.299 -0.682 -1.225
S 0.538 -0.120 -2.817
C 0.143 -2.006 -1.066
C -0.010 -3.205 -0.970
S -0.018 -4.876 -0.798
H -1.220 3.120 1.972
H -0.150 1.795 2.550
H 0.290 3.498 0.123
H 1.333 1.736 -1.101
H -1.105 1.057 1.294
H -1.168 -1.076 0.842
H -0.071 -0.208 1.984
H 1.879 -0.212 -2.853
H -1.341 -5.064 -0.898

19
product, 5 kJ/mol relative to the reactant
C -0.851 2.458 1.451
C 0.391 2.391 0.620
C 0.888 1.319 -0.005
C 0.348 -0.045 0.069
C 0.008 -0.656 1.210
N 0.289 -0.743 -1.176
S 0.101 0.107 -2.643
C 0.056 -2.064 -1.195
C -0.166 -3.255 -1.196
S -0.258 -4.932 -1.221
H -1.424 3.348 1.195
H -0.607 2.533 2.512
H 0.935 3.322 0.499
H 1.772 1.444 -0.619
H -1.477 1.581 1.313
H -0.364 -1.669 1.221
H 0.145 -0.138 2.145
H 1.376 0.040 -3.060
H -1.592 -5.043 -1.149

Bond lengths, start to saddle to product (Å; atoms in order): C5-H15 1.09, 1.42, 2.69; C1-H15 2.56, 1.40, 1.09